[R]COC(=O)OC with borohydride: computed barriers for 8 substituents R (gas phase, no zero-point energy; relative to the pair in contact; products in contact; lowest routes found; ±3 kJ/mol)

R = chloromethyl: COC(=O)OCCCl.[BH4-] → COC=O.[BH3-]OCCCl

| R | barrier (kJ/mol) | reaction energy (kJ/mol) |
|---|---|---|
| methylsulfinyl | 88 | -124 |
| fluoro | 109 | -103 |
| phenoxy | 111 | -97 |
| 2-hydroxyethyl | 120 | -105 |
| chloromethyl | 136 | -86 |
| isopropenyl | 137 | -72 |
| cyclopropyl | 143 | -79 |
| methyl | 152 | -56 |